Easiest reactions found, calculated (electronic energies, gas phase; reactants and products apart; closed-shell steps only)

Start: O=C1CC1CBr
* C=CC(=O)CBr, activation energy 40 ± 2 kcal/mol   ΔE -22 ± 1 kcal/mol
* BrC/C=C1/CO1, activation energy 40 ± 2 kcal/mol   ΔE 10 ± 1 kcal/mol
* C=C(O)/C=C/Br, activation energy 45 ± 1 kcal/mol   ΔE -15 ± 1 kcal/mol
* CC(=O)/C=C/Br, activation energy 51 ± 2 kcal/mol   ΔE -24 ± 1 kcal/mol

* * *

Start: C=C1C(N)=C(N)C1C
* C=C=C(N)/C(N)=C/C, activation energy 38 ± 1 kcal/mol   ΔE 9 ± 1 kcal/mol
* C=C=C(N)/C(N)=C\C, activation energy 42 ± 1 kcal/mol   ΔE 11 ± 1 kcal/mol
* CC1=C(N)C(=N)C1C, activation energy 68 ± 1 kcal/mol   ΔE -8 ± 1 kcal/mol

* * *

Start: FC#CN1N=CS1
* FC#C/N=N/C=S, activation energy 15 ± 2 kcal/mol   ΔE -6 ± 1 kcal/mol
* FC#C/N=N\C=S, activation energy 26 ± 2 kcal/mol   ΔE -1 ± 1 kcal/mol

* * *

Start: CC(C)(C)C(N)CN
* CC(C)(C)C([NH3+])[CH-]N, activation energy 72 ± 1 kcal/mol   ΔE 67 ± 1 kcal/mol
* C=C(N)C(C)(C)C.N, activation energy 74 ± 1 kcal/mol   ΔE 10 ± 1 kcal/mol
* CC(C)(C)/C=C/N.N, activation energy 75 ± 1 kcal/mol   ΔE 11 ± 1 kcal/mol
* CC(C)(C)C1CN1.N, activation energy 91 ± 2 kcal/mol   ΔE 25 ± 1 kcal/mol
* CC(C)C.N=CCN, activation energy 105 ± 1 kcal/mol   ΔE 19 ± 1 kcal/mol
* C=N.CC(C)(C)CN, activation energy 108 ± 1 kcal/mol   ΔE 23 ± 1 kcal/mol
* CC(C)(C)C(N)C=N.[H][H], activation energy 108 ± 1 kcal/mol   ΔE 30 ± 1 kcal/mol

* * *

Start: O=C1C2=NCCC1O2
* O=C=C=NCCC=O, activation energy 15 ± 1 kcal/mol   ΔE -8 ± 1 kcal/mol
* O=C=CCCN=C=O, activation energy 29 ± 1 kcal/mol   ΔE -58 ± 1 kcal/mol

* * *

Start: C=C(N)COP.NOC1=CCP1
* NOC1=PC[C@H]1C[C@@H](N)COP, activation energy 30 ± 1 kcal/mol   ΔE -27 ± 1 kcal/mol
* N=C(COP)CC1(ON)CCP1, activation energy 35 ± 1 kcal/mol   ΔE -22 ± 1 kcal/mol
* NO[C@]1(C[C@H](N)COP)C=CP1, activation energy 41 ± 1 kcal/mol   ΔE -16 ± 1 kcal/mol

* * *

Start: CCC(C)N(CC)CC#N
* C/C=N\C(C)CC.C=C=N, activation energy 74 ± 1 kcal/mol   ΔE 35 ± 1 kcal/mol

* * *

Start: C=CC(C)(C)COCC
* C=C.C=CC(C)(C)CO, activation energy 72 ± 1 kcal/mol   ΔE 19 ± 1 kcal/mol
* CCOC[C@]1(C)C[C@H]1C, activation energy 83 ± 2 kcal/mol   ΔE 5 ± 1 kcal/mol
* C=CC(C)(C)C.CC=O, activation energy 90 ± 2 kcal/mol   ΔE 3 ± 1 kcal/mol
* C[C@H]1OCC(C)(C)[C@@H]1C, activation energy 90 ± 1 kcal/mol   ΔE -21 ± 1 kcal/mol
* C=CC(C)(CC)OCC, activation energy 104 ± 1 kcal/mol   ΔE -1 ± 1 kcal/mol

* * *

Start: C[C@H]1OCC[C@@]1(C)S
* CC1=CCOC1C.S, activation energy 63 ± 1 kcal/mol   ΔE 19 ± 1 kcal/mol
* C=C1CCOC1C.S, activation energy 67 ± 1 kcal/mol   ΔE 21 ± 1 kcal/mol
* C=CC(C)(S)CCO, activation energy 69 ± 1 kcal/mol   ΔE 13 ± 1 kcal/mol
* CCOCCC(C)=S, activation energy 72 ± 1 kcal/mol   ΔE 15 ± 1 kcal/mol
* C[C@@H]1CCO[C@]1(C)S, activation energy 72 ± 1 kcal/mol   ΔE -3 ± 1 kcal/mol
* CCOC(C)C(C)=S, activation energy 77 ± 1 kcal/mol   ΔE 14 ± 1 kcal/mol
* C=C[C@@](C)(S)[C@@H](C)O, activation energy 86 ± 1 kcal/mol   ΔE 10 ± 1 kcal/mol
* C[C@H]1[C@@H](C)OC[C@H]1S, activation energy 86 ± 1 kcal/mol   ΔE 2 ± 1 kcal/mol

* * *

Start: C=C=C(C)/C(C)=C(/F)S
* C=C/C(C)=C(/C)C(F)=S, activation energy 16 ± 1 kcal/mol   ΔE -20 ± 1 kcal/mol
* CC1=C(C)C1(C)C(F)=S, activation energy 31 ± 1 kcal/mol   ΔE 0 ± 1 kcal/mol
* C=C=C(C)C(C)=C=S.F, activation energy 49 ± 1 kcal/mol   ΔE 9 ± 1 kcal/mol

* * *

Start: C[C@]12CN1[C@]2(Br)C=N
* CC1(Br)CN=C1C=N, activation energy 25 ± 1 kcal/mol   ΔE -23 ± 1 kcal/mol
* C=C(C)/N=C(/Br)C=N, activation energy 36 ± 1 kcal/mol   ΔE -27 ± 1 kcal/mol
* C=N/C(C)=C(\Br)C=N, activation energy 39 ± 2 kcal/mol   ΔE -24 ± 1 kcal/mol
* Br.CC12CN1C2=C=N, activation energy 53 ± 1 kcal/mol   ΔE 41 ± 1 kcal/mol
* C[C@]1([C@@H](Br)C=N)C=N1, activation energy 69 ± 2 kcal/mol   ΔE -6 ± 1 kcal/mol
* C=C1CNC1(Br)C=N, activation energy 70 ± 1 kcal/mol   ΔE -16 ± 1 kcal/mol
* CC12C[NH+]1C2(Br)[C-]=N, activation energy 73 ± 1 kcal/mol   ΔE 67 ± 1 kcal/mol

* * *

Start: C[C@H]1NC(C)(C)[C@@]1(C)O
* CCNC(C)(C)C(C)=O, activation energy 76 ± 1 kcal/mol   ΔE -12 ± 1 kcal/mol
* C=C(C)[C@@](C)(O)[C@@H](C)N, activation energy 86 ± 1 kcal/mol   ΔE -6 ± 1 kcal/mol
* C.CC1NC(C)(C)C1=O, activation energy 87 ± 1 kcal/mol   ΔE 8 ± 1 kcal/mol